Isomers by computed energy, kJ/mol (electronic energies, gas phase; best shapes found; ±3 kJ/mol)

O=C/C(S)=C1/CCC(O)N1 < O/C=C(/S)C1=NC(O)CC1 < OCC(=S)C1=NC(O)CC1 < N=C(CCC=O)/C(S)=C\O < CCC(=N\C=O)/C(S)=C\O
0, 22, 65, 67, 71